Isomers, calculated energies in eV (gas phase, no zero-point energy; best shapes found)

| isomer | energy |
|---|---|
| CC(=N)C(C)C[SiH3] | 0.00 |
| C=C(N)C(C)C[SiH3] | 0.16 ± 0.02 |
| C[C@@H]1[C@@H]([SiH3])[C@@]1(C)N | 0.46 ± 0.02 |
| CC(=[NH2+])C(C)C[SiH2-] | 2.05 ± 0.09 |
| C[C-]1[C@@H]([SiH3])[C@@]1(C)[NH3+] | 3.53 ± 0.02 |

| isomer | energy |
|---|---|
| C/C(O)=C/C(=O)N(C)C | 0.00 |
| CC(=O)CC(=O)N(C)C | 0.10 ± 0.03 |
| C/C(O)=C\C(=O)N(C)C | 0.51 ± 0.03 |
| C=C(O)CC(=O)N(C)C | 0.53 ± 0.03 |
| CC(=O)/C=C(/O)N(C)C | 1.00 ± 0.03 |
| C/C([O-])=C\C(=O)[NH+](C)C | 1.30 ± 0.03 |